Calculated reaction energies (electronic energies, gas phase; products apart; closed-shell steps only)

N#CC(N)(C=O)Cc1ccc(F)cc1
1. N#C[C@@]1(C=O)C[C@H]2C=CC(F)=C[C@@H]2N1; energy change 1.24 ± 0.04 eV

CO[C@@]1(CN)CC[C@@H](C)C1
1. COC1=CC(C)CC1.[CH2-][NH3+]; energy change 3.66 ± 0.03 eV
2. C.COC1(CN)CC=CC1; energy change 0.81 ± 0.03 eV
3. CO/C(=C/CC(C)C)CN; energy change 0.55 ± 0.03 eV
4. CCC(C)/C=C(\CN)OC; energy change 0.59 ± 0.03 eV

C=C(CCNC#N)OC
1. C=C(C)OC.C=NC#N; energy change 1.08 ± 0.03 eV
2. C=CC(=C)OC.N=C=N; energy change 0.91 ± 0.03 eV
3. C=C(CCN=C=N)OC; energy change 0.24 ± 0.03 eV
4. COC1CCN(C#N)C1; energy change -0.24 ± 0.03 eV

C=C([SiH3])C1(N)CN=C=NC1=O
1. C=C1[SiH2]N2C=NC(=O)C1(N)C2; energy change -2.24 ± 0.03 eV
2. C=C([SiH2-])C1(N)CNC#[N+]C1=O; energy change 1.31 ± 0.09 eV
3. N[C@@]12CN=C=N[C@H]1OCC2=[SiH2]; energy change 1.70 ± 0.03 eV
4. C=C([SiH3])C1(N)C=N[C]N=C1O; energy change 1.24 ± 0.03 eV